Calculated relative energies of isomers, kcal/mol (gas phase, electronic energies; best shapes found; from a machine-learned potential, ±0.5 kcal/mol)

C#CC1CC(=CC=O)C1  0.0
C#CC1C=C(CC=O)C1  6.0
C#CC1=C/C(=C/CO)C1  12.4
C#C/C=C/C(=C)C1CO1  15.5
C#CC1=C/C(=C\OC)C1  20.3
C#C[C@@H]1C=C([C@@H]2CO2)C1  27.6
C=C1[C@H]2C/C(=C3\CO3)[C@@H]12  40.8

---

S=C1C=COCC1  0.0
C#CC(S)CC=O  31.6
C#CC(=S)CCO  37.6
SC1=C=COCC1  47.5

---

Br/C(=C1\CO1)C1CCSS1  0.0
C=CC(SS)/C(Br)=C1/CO1  16.7
S=CCC(S)/C(Br)=C1/CO1  19.6

---

N#CC(=N)CCC=O  0.0
N#C[C@@]1(N)C[C@@H]1C=O  10.2
CC1CON=C1C#N  25.2
N#C[C@@]12C[C@@H]1CON2  47.2
C=CC/C(C#N)=[NH+]/[O-]  48.2
C=C1CONC1=C=N  69.8